Computed reactions, easiest found (gas phase, electronic energies; products apart; machine-learned potential, ±0.8 kcal/mol)

CCN(C)C(O)(CC)CC=O
→ CC/C(O)=C\C=O.CCNC: barrier 51.9 kcal/mol; reaction energy 13.5 kcal/mol
→ CCN(C)C(O)(/C=C/O)CC: barrier 72.0 kcal/mol; reaction energy 10.5 kcal/mol
→ CC.CCN(C)C(=O)CC=O: barrier 92.1 kcal/mol; reaction energy -5.8 kcal/mol